Computed activation energies (gas phase, electronic energies; relative to separate molecules; closed-shell steps only)

CC/C(C)=C(/C)C(C)(N)SN
- C=C(SN)/C(C)=C(/C)CC.N: Ea = 71.5 ± 0.8 kcal/mol  (loss of ammonia)

* * *

N[SiH](N)N1CO1
- N[SiH](N)NC=O: Ea = 36.3 ± 2.0 kcal/mol
- C=NO[SiH](N)N: Ea = 39.3 ± 0.4 kcal/mol

* * *

CN(N)[C@H]1C(=N)S[C@H]1CBr
- CN(N)[C@@H](C#N)[C@@H](S)CBr: Ea = 59.9 ± 0.7 kcal/mol

* * *

C=C1OCC1C(C)=S
- C=C=O.CC1=CCS1: Ea = 45.4 ± 0.6 kcal/mol  (loss of ketene)
- C=C1S[C@]2(C)OC[C@H]12: Ea = 51.4 ± 0.6 kcal/mol
- C=C=O.C=CC(C)=S: Ea = 56.6 ± 0.6 kcal/mol  (retro-[2+2] cycloaddition)
- C#COC/C=C(\C)S: Ea = 58.3 ± 0.6 kcal/mol
- C=C1[OH+]C/C1=C(/C)[S-]: Ea = 79.2 ± 0.6 kcal/mol  (hydrogen shift)

* * *

CN[C@]12CCN(C)[C@@H]1S2
- C/[NH+]=C1\CCN(C)C1[S-]: Ea = 1.7 ± 0.6 kcal/mol  (ring opening)

* * *

CN[C@H](C)[C@@H](S)NC
- CN[C@H](C)[C@@H]([S-])[NH2+]C: Ea = 27.9 ± 0.6 kcal/mol  ([1,3] hydrogen shift)
- C/N=C\C(C)NC.S: Ea = 41.2 ± 0.6 kcal/mol  (loss of hydrogen sulfide)
- CN[C-](S)C(C)[NH2+]C: Ea = 66.7 ± 0.6 kcal/mol  ([1,3] hydrogen shift)
- C=CC(S)NC.CN: Ea = 75.5 ± 0.6 kcal/mol  (loss of methylamine)
- CN/C=C(\C)NC.S: Ea = 77.5 ± 0.6 kcal/mol  (loss of hydrogen sulfide)

* * *

CC/C=C(/N)CC1(C)BO1
- C=C(BO)C/C(N)=C\CC: Ea = 39.4 ± 0.7 kcal/mol
- CCCC(=N)CC1(C)BO1: Ea = 67.0 ± 0.7 kcal/mol  ([1,3] hydrogen shift)
- CC/C=C([NH3+])\C=C(/C)B[O-]: Ea = 67.8 ± 0.7 kcal/mol
- CC[C@H]1C(=N)[C@@H]1[C@]1(C)BO1.[H][H]: Ea = 100.7 ± 2.1 kcal/mol  (loss of hydrogen)
- CC1(C)BO1.CCC=C=N: Ea = 115.0 ± 0.7 kcal/mol

* * *

CC[C@H]1CC2=N[C@@H](N)[C@@H]21
- CCC1C=C(/N=C/N)C1: Ea = 12.8 ± 0.6 kcal/mol  (ring opening)
- CCC(/C=C/N)CC#N: Ea = 26.8 ± 2.1 kcal/mol

* * *

CC1(O)O[SiH2]1.CC1SCC1=O
- C[C@H]1SC[C@@]12O[SiH2]O[C@]2(C)O: Ea = 11.0 ± 0.8 kcal/mol

* * *

O=C(F)C1CCNC1
- C=NCC/C=C(\O)F: Ea = 46.8 ± 0.6 kcal/mol
- F.O=C=C1CCNC1: Ea = 63.6 ± 0.6 kcal/mol  (loss of hydrogen fluoride)
- C=NCCCC(=O)F: Ea = 64.2 ± 0.6 kcal/mol
- C1=CNCC1.O=CF: Ea = 65.5 ± 0.6 kcal/mol
- O[C@]1(F)[C@H]2CCN1C2: Ea = 74.3 ± 0.6 kcal/mol
- C=CNC/C=C(\O)F: Ea = 75.1 ± 0.6 kcal/mol
- O/C(F)=C1/CCNC1: Ea = 81.9 ± 0.6 kcal/mol  ([1,3] hydrogen shift)
- O[C@]1(F)[C@@H]2CCN1C2: Ea = 91.8 ± 0.6 kcal/mol
- FC1CCNC1.[C-]#[O+]: Ea = 93.3 ± 0.6 kcal/mol  (loss of carbon monoxide)
- C=NCC(C)C(=O)F: Ea = 105.3 ± 0.6 kcal/mol

* * *

CCN(N)/C(S)=C(\C#N)CS
- CC[NH+](N)/C([S-])=C(\C#N)CS: Ea = 23.9 ± 0.8 kcal/mol  ([1,3] hydrogen shift)
- CCn1[nH]c(=N)c(CS)c1S: Ea = 44.1 ± 0.8 kcal/mol
- CCN(N)[C@]1(S)SC[C@H]1C#N: Ea = 47.4 ± 0.8 kcal/mol
- C=C.N#CC(CS)/C(S)=N/N: Ea = 53.4 ± 0.8 kcal/mol  (loss of ethylene)
- CCN(N)/C(S)=C1/CSC1=N: Ea = 58.2 ± 0.8 kcal/mol
- CCN(N)[C@H](S)[C@@]1(C#N)CS1: Ea = 63.4 ± 2.1 kcal/mol

* * *

COCSC(CCl)OC
- COCOC.S=CCCl: Ea = 58.4 ± 0.6 kcal/mol
- C=C(OC)SCOC.Cl: Ea = 66.0 ± 0.6 kcal/mol  (loss of hydrogen chloride)
- CO/C=C/Cl.COCS: Ea = 66.6 ± 0.6 kcal/mol
- C=O.COC(CCl)SC: Ea = 84.3 ± 0.6 kcal/mol  (loss of formaldehyde)
- CO.ClCC1OCCS1: Ea = 92.1 ± 2.1 kcal/mol  (loss of methanol)